Calculated barriers (gas phase, electronic energies; relative to separate molecules)

reaction, barrier (kcal/mol)
CC(=O)OS.N=C1CNN1S>>CC(=O)O.SN1NCC12NS2  21.4 ± 0.8
CC(=O)OS.N=C1CNN1S>>CC(O)(OS)N1CC(=N)N1S  33.0 ± 0.8
CC(=O)OS.N=C1CNN1S>>CC(O)(NC1=CNN1S)OS  41.2 ± 0.8
CC1=C(O)C=COC1>>C=C(C)/C(O)=C\C=O  20.9 ± 0.4
CC1=C(O)C=COC1>>CC1=COCC=C1O  49.2 ± 0.3
CC1=C(O)C=COC1>>CC1COC=CC1=O  62.0 ± 0.4
CC1=C(O)C=COC1>>C=C1COCC=C1O  66.8 ± 0.3
CC1=C(O)C=COC1>>C=C(C)C(=O)CC=O  69.8 ± 0.4
CC1=C(O)C=COC1>>C[C@@H]1C(O)=C[C@H]2O[C@@H]12  80.6 ± 0.3
[SiH3]C1(Cl)CCCCC1>>Cl[SiH2]C1CCCCC1  43.4 ± 0.6
[SiH3]C1(Cl)CCCCC1>>Cl.[SiH3]C1=CCCCC1  50.2 ± 0.6
[SiH3]C1(Cl)CCCCC1>>[SiH3][C@@H]1CCCC[C@@H]1Cl  60.5 ± 0.6
[SiH3]C1(Cl)CCCCC1>>Cl.[SiH2]=C1CCCCC1  68.3 ± 0.6
[SiH3]C1(Cl)CCCCC1>>C=C([SiH3])CCCCCl  91.6 ± 0.6
CC1=CN(C=O)S1>>CC(=S)/C=N/C=O  28.8 ± 2.1
CC1=CN(C=O)S1>>CC(=S)/C=N\C=O  35.3 ± 2.1
CC1=CN(C=O)S1>>C#CC.N1=S2OC12  67.9 ± 0.5
CC1=CN(C=O)S1>>CC1=COC=NS1  71.0 ± 0.7
CC(S)/C(N)=C/S>>C[C@@H]1S[C@@]1(N)CS  36.5 ± 0.5
CC(S)/C(N)=C/S>>CC(S)C(=N)CS  39.8 ± 0.5
CC(S)/C(N)=C/S>>C/C=C(/N)C(S)S  60.0 ± 2.1
CC(S)/C(N)=C/S>>CC(S)C(=N)C=S.[H][H]  65.9 ± 0.5
CC(S)/C(N)=C/S>>CC(S)C=C=N.S  93.9 ± 0.5
C=CNC(Cl)(Cl)C(C)(C)C=C>>C=C/N=C(\Cl)C(C)(C)C=C.Cl  23.2 ± 0.8
C=CNC(Cl)(Cl)C(C)(C)C=C>>C=C/N=C(/Cl)C(C)(C)C=C.Cl  28.4 ± 0.8
C=CNC(Cl)(Cl)C(C)(C)C=C>>C=CC(C)(C)C(Cl)(Cl)/N=C/C  66.0 ± 0.8
C=CNC(Cl)(Cl)C(C)(C)C=C>>C=CC(C)C.C=CN=C(Cl)Cl  103.5 ± 0.8